Calculated barriers (gas phase, electronic energies; relative to separate molecules; from a machine-learned potential)

From CCC(=O)C(OC)=C(C)C
* C=C(C)/C(OC)=C(\O)CC, barrier 1.46 ± 0.02 eV  ([1,5] hydrogen shift)
* C/C=C(\O)C(OC)=C(C)C, barrier 3.15 ± 0.02 eV  ([1,3] hydrogen shift)

From CC(C)=C(N)C(O)CF
* CC(C)[C@@]1(N)O[C@@H]1CF, barrier 2.13 ± 0.03 eV
* CC(C)C(=N)C(O)CF, barrier 3.04 ± 0.03 eV  ([1,3] hydrogen shift)

From CC1(O)CCC=N1
* CC(=O)CCC=N, barrier 2.17 ± 0.02 eV
* CC1=NC=CC1.O, barrier 2.71 ± 0.02 eV  (loss of water)
* CC1=NC(O)CC1, barrier 2.82 ± 0.02 eV  ([1,3] shift of a group)
* CC/C=N\C(C)=O, barrier 3.46 ± 0.02 eV
* C.O=C1CCC=N1, barrier 3.88 ± 0.02 eV  (loss of methane)

From CC1(O)BC1.CC1(PN)CC1
* CC(C)(O)B[C@@H]1C[C@@]1(C)PN, barrier 0.30 ± 0.03 eV

From CC(=O)N1NN1N=S.NC(N)=C(F)Cl
* CC(=O)NNC(F)(Cl)C(=N)N.N#[N+][S-], barrier 0.45 ± 0.10 eV

From CC1=C[C@@H](C)[C@@]1(S)CO
* C/C=C/C(C)=C(/S)CO, barrier 1.45 ± 0.03 eV  (ring opening)
* C[C@@H]1C[C@@]2(C)S[C@@]12CO, barrier 2.40 ± 0.03 eV
* C/C=C/C(C)C(=S)CO, barrier 2.79 ± 0.03 eV
* C[C@@H]1C[C@]2(C)OC[C@]12S, barrier 2.82 ± 0.03 eV
* CC1=CC(C)=C1CO.S, barrier 3.17 ± 0.09 eV  (loss of hydrogen sulfide)
* C[C@@H]1[C@H]2OC[C@]1(S)[C@@H]2C, barrier 3.19 ± 0.03 eV